Computed reactions and their energies (electronic energies, gas phase; closed-shell steps only; from a machine-learned potential, ±0.6 kcal/mol)

Reactions of C#COC1=C(CC)ON1

| product | reaction energy (kcal/mol) |
|---|---|
| C#COC(=N)C(=O)CC | -73.7 |

Reactions of C=C(N)C/C(C#N)=C\C

| product | reaction energy (kcal/mol) |
|---|---|
| C[C@@H]1C[C@]2(N)C[C@]12C#N | 13.4 |